Calculated relative energies of isomers, kcal/mol (gas phase, no zero-point energy; best shapes found)

C=C1SC(Cl)=CN1C < C=NC(=C)/C=C(\S)Cl < C=NC(=C)/C=C(/S)Cl < C=C1C(C(=S)Cl)N1C
0, 14 ± 1, 17 ± 1, 35 ± 1

O=C(CBr)NCC=S < N=CCSC(=O)CBr < C/N=C/SC(=O)CBr < N=CCOC(=S)CBr < O=C(CBr)SC1CN1 < S=C(CBr)OC1CN1 < [CH2-]/[NH+]=C/SC(=O)CBr < O/C(=C/Br)SC1CN1
0, 6 ± 1, 11 ± 1, 19 ± 1, 24 ± 1, 33 ± 1, 41 ± 1, 42 ± 1

[BH3-][N+]#CCc1ccc(C)cc1 < [BH3-][N+]#CCC1=C[C@@H]2C[C@@H]2C=C1 < [BH3-][N+]1=C2C[C@]23C=C[C@@]1(C)C=C3
0, 37 ± 1, 78 ± 1

NCCC1(O)CCCSN1 < NCCC1(NO)CCCS1 < CCCS/C(CCN)=N\O < NCCC1([NH2+][O-])CCCS1 < NCCC1([S-])CCC[NH+]1O < C=CCC(S)(CCN)NO
0, 28 ± 1, 34 ± 1, 39 ± 1, 43 ± 1, 48 ± 1

N#CC1(O)CCOC1=O < CCOC(=O)C(=O)C#N < N#CC(O)(C=O)CC=O < N#CC(=O)CCO[C]O
0, 13 ± 1, 21 ± 1, 51 ± 1

CC1=NSCCC1(C)C < CC(=N)C(C)(C)CC=S < C=CC(C)(C)C(C)N=S
0, 11 ± 1, 41 ± 2